[1,4] hydrogen shift, calculated barrier and reaction energy (gas phase, electronic energies; closed-shell steps only)

(barrier, reaction energy; kJ/mol)
C=C(C)NN=C=C1CP1 | C=C(C)/N=N/[C]C1CP1 | 216 ± 3 | -5 ± 3
O=C1CN=NC1O | O=C1C[NH+]=NC1[O-] | 355 ± 2 | 144 ± 2
CC#CC(C)(N=S)N(C)O | CC#CC(C)(N[S-])[N+](C)=O | 118 ± 9 | -13 ± 9
N/C=C/C(S)=C(\O)F | NC/C=C(\[S-])C(=[OH+])F | 189 ± 2 | 135 ± 9
CC#CN(C)CCl | C=[N+](/[C-]=C/C)CCl | 271 ± 2 | 142 ± 2
C=C=C1C[Si](S)(Cl)C(=O)C1=N | C=C=C1C[Si]([S-])(Cl)C(=[OH+])C1=N | 95 ± 3 | 91 ± 3
ONC#CCl | [O-][NH+]=C=CCl | 206 ± 2 | -2 ± 2
CC#CN(C)CCl | C/C=[C-]/[N+](C)=C\Cl | 277 ± 2 | 131 ± 2
CC1(N)N=CCC1=O | CC1([NH3+])N=CC=C1[O-] | 169 ± 2 | 86 ± 2
N=C1ONCC1(N)F | NC1(F)C[N-]OC1=[NH2+] | 368 ± 9 | 176 ± 2
OC1=C2CNSC1O2 | [O-]C1=C2CN[SH+]C1O2 | 177 ± 3 | 156 ± 2
C/C=C1\SC=C(N)C1(O)F | CCC1=[S+]C=C(N)C1([O-])F | 208 ± 3 | 126 ± 3